Calculated barriers (gas phase, electronic energies; ±0.4 kcal/mol)

reaction, barrier (kcal/mol)
NC1NSC1=S>>N=[S+]/C([S-])=C/N,22.7
NC1NSC1=S>>N=CC(=S)SN,58.9
NC1NSC1=S>>S[C@]12N[C@H]1NS2,64.8
NC1NSC1=S>>S=C1NC1NS,72.1